Calculated start, saddle point and product (gas phase, no zero-point energy; machine-learned potential, ±0.6 kcal/mol)

COC1(Cl)[C@@H](C)[C@@H]1C → C/C=C(/OC)C(C)Cl

Start (Å)
C -0.60 0.56 -2.35
O -0.56 -0.55 -1.46
C -0.73 -0.19 -0.15
Cl -2.39 0.30 0.24
C 0.02 -0.97 0.88
C 0.91 -2.11 0.47
C 0.40 0.48 0.58
C 0.19 1.56 1.60
H -1.56 1.07 -2.28
H 0.20 1.26 -2.11
H -0.46 0.16 -3.34
H -0.52 -1.10 1.81
H 1.43 -1.88 -0.46
H 1.65 -2.31 1.24
H 0.34 -3.02 0.31
H 1.28 0.58 -0.04
H 1.07 1.65 2.24
H 0.03 2.53 1.12
H -0.67 1.35 2.23

Saddle point (Å), 45.5 kcal/mol above the start
C -0.23 0.54 -2.37
O 0.08 -0.47 -1.41
C -0.06 -0.12 -0.13
Cl -2.46 0.18 0.07
C 0.09 -1.12 0.83
C 0.45 -2.51 0.50
C 0.47 1.08 0.38
C 0.10 1.69 1.68
H -1.20 0.97 -2.12
H 0.54 1.31 -2.40
H -0.27 0.03 -3.33
H -0.09 -0.83 1.86
H 0.93 -2.58 -0.47
H 1.07 -2.96 1.27
H -0.49 -3.08 0.45
H 1.13 1.63 -0.27
H 0.96 1.77 2.35
H -0.26 2.70 1.49
H -0.71 1.15 2.16

Product (Å), -8.8 kcal/mol from the start
C 0.56 0.58 -2.35
O 0.07 -0.38 -1.44
C -0.09 0.03 -0.15
Cl -2.46 -1.20 0.29
C -0.70 -1.08 0.66
C -0.05 -2.42 0.43
C 0.24 1.23 0.33
C 0.04 1.71 1.74
H -0.09 1.46 -2.38
H 1.58 0.89 -2.10
H 0.56 0.10 -3.32
H -0.66 -0.82 1.71
H -0.15 -2.73 -0.61
H 1.02 -2.36 0.67
H -0.51 -3.17 1.07
H 0.70 1.94 -0.34
H 0.99 1.82 2.26
H -0.43 2.70 1.73
H -0.60 1.06 2.32

Bond lengths, start to saddle to product (Å; atoms in order): C3–Cl4 1.78, 2.42, 2.70; C5–C7 1.52, 2.28, 2.51; Cl4–C5 2.80, 2.96, 1.81


CSN1CCN=N1 → C=C.CSN=[N+]=[N-] (retro-[3+2] cycloaddition)

Start (Å)
C 1.56 1.33 0.90
N 1.56 0.12 1.76
N 0.79 -0.73 1.31
N 0.16 -0.29 0.12
C 0.93 0.84 -0.40
S -0.33 -1.52 -0.93
C -2.11 -1.37 -0.78
H 2.57 1.71 0.81
H 0.94 2.07 1.40
H 0.27 1.56 -0.86
H 1.68 0.51 -1.12
H -2.43 -1.58 0.24
H -2.53 -2.13 -1.45
H -2.45 -0.39 -1.10

Saddle point (Å), 43.9 kcal/mol above the start
C 1.76 1.69 0.66
N 1.29 0.06 1.99
N 0.56 -0.55 1.32
N -0.01 -0.37 0.18
C 1.00 1.40 -0.44
S -0.30 -1.70 -0.82
C -2.09 -1.75 -0.79
H 2.81 1.44 0.69
H 1.43 2.42 1.38
H 0.06 1.90 -0.61
H 1.44 0.90 -1.30
H -2.45 -2.01 0.21
H -2.39 -2.51 -1.50
H -2.50 -0.79 -1.10

Product (Å), +26.2 kcal/mol from the start
C 2.33 2.13 0.58
N 0.40 -0.32 1.93
N -0.05 -0.39 0.90
N -0.55 -0.31 -0.24
C 1.67 2.04 -0.58
S -0.71 -1.86 -1.00
C -2.38 -2.29 -0.49
H 3.29 1.64 0.72
H 1.93 2.68 1.42
H 0.72 2.52 -0.72
H 2.07 1.48 -1.41
H -2.43 -2.46 0.58
H -2.62 -3.21 -1.02
H -3.07 -1.51 -0.78

Bond lengths, start to saddle to product (Å; atoms in order): C1–N2 1.49, 2.16, 3.39; N4–C5 1.47, 2.12, 3.26


C/C(CF)=C1/OC1C → C[C@@H]1C(=O)[C@@]1(C)CF ([1,3] shift of a group)

Start (Å)
C -1.75 -0.21 -0.94
C -0.32 0.23 -0.92
C 0.18 1.12 -2.00
F 0.09 0.47 -3.24
C 0.52 -0.17 0.02
O 1.82 -0.00 0.37
C 0.93 -0.83 1.23
C 0.64 -0.28 2.59
H -2.42 0.66 -0.89
H -1.98 -0.75 -1.86
H -1.98 -0.86 -0.10
H -0.43 2.02 -2.09
H 1.22 1.40 -1.84
H 1.18 -1.88 1.16
H 1.50 -0.41 3.24
H 0.40 0.78 2.52
H -0.20 -0.81 3.03

Saddle point (Å), 27.4 kcal/mol above the start
C -1.51 0.10 -0.75
C -0.03 0.28 -0.88
C 0.52 1.04 -2.03
F -0.16 0.69 -3.19
C 0.88 -0.17 0.05
O 2.14 0.05 0.10
C 0.68 -0.96 1.23
C -0.08 -0.54 2.43
H -2.02 1.06 -0.74
H -1.89 -0.46 -1.61
H -1.77 -0.46 0.14
H 0.41 2.12 -1.90
H 1.58 0.81 -2.15
H 1.38 -1.78 1.32
H 0.60 -0.02 3.10
H -0.89 0.14 2.18
H -0.46 -1.41 2.97

Product (Å), -6.6 kcal/mol from the start
C -1.30 0.77 -0.70
C 0.10 0.21 -0.55
C 0.62 -0.55 -1.72
F -0.11 -1.72 -1.89
C 1.09 0.92 0.29
O 1.70 1.93 0.47
C 0.60 -0.34 0.85
C -0.28 -0.36 2.07
H -1.59 1.37 0.16
H -1.35 1.41 -1.58
H -2.02 -0.04 -0.82
H 0.53 0.03 -2.64
H 1.66 -0.84 -1.58
H 1.24 -1.21 0.73
H 0.32 -0.49 2.97
H -0.83 0.58 2.18
H -1.00 -1.17 2.02

Bond lengths, start to saddle to product (Å; atoms in order): O6–C7 1.49, 2.11, 2.56; C2–C7 2.70, 2.54, 1.58